Easiest reactions found, calculated (gas phase, electronic energies; products apart; closed-shell steps only)

**C=C(N)/C(SC)=C(\C)[SiH3]**

| product | barrier (kcal/mol) | reaction energy (kcal/mol) | kind |
|---|---|---|---|
| C=C([SiH3])/C(SC)=C(\C)N | 35 ± 1 | -3 ± 1 | [1,5] hydrogen shift |
| [CH-]=C([NH3+])/C(SC)=C(\C)[SiH3] | 72 ± 1 | +65 ± 1 | [1,3] hydrogen shift |
| C=C(N)[C@]1(C)S[C@@]1(C)[SiH3] | 73 ± 2 | -3 ± 1 |  |


**CC#C/C(C)=C(\OC)N(C)C**

| product | barrier (kcal/mol) | reaction energy (kcal/mol) | kind |
|---|---|---|---|
| C=O.CC#C/C(C)=C/N(C)C | 81 ± 2 | +14 ± 1 | loss of formaldehyde |